Calculated reactions, lowest barriers found (electronic energies, gas phase; reactants and products apart; closed-shell steps only)

Reactant: C=NC1C(=O)C(O)=C1F
Product: C=N/C=C(\F)C(O)=C=O
Reaction energy: 46 ± 3 kJ/mol
Barrier: 110 ± 3 kJ/mol

Reactant: C=NC1C(=O)C(O)=C1F
Product: C#N.O=C1C=C(F)C1O
Reaction energy: 27 ± 3 kJ/mol
Barrier: 220 ± 3 kJ/mol

Reactant: C=NC1C(=O)C(O)=C1F
Product: C=[N+]=C=C(F)/C(O)=C/[O-]
Reaction energy: 67 ± 3 kJ/mol
Barrier: 303 ± 3 kJ/mol

Reactant: C=NC1C(=O)C(O)=C1F
Product: CN1[C@@H]2C(=O)C(=O)[C@@]21F
Reaction energy: 58 ± 3 kJ/mol
Barrier: 306 ± 3 kJ/mol

Reactant: C=NC1C(=O)C(O)=C1F
Product: C#N.OC1=CC(F)=C1O
Reaction energy: 240 ± 3 kJ/mol
Barrier: 351 ± 3 kJ/mol

Reactant: C=NC1C(=O)C(O)=C1F
Product: C=NC(C=O)C(F)=C=O
Reaction energy: 49 ± 3 kJ/mol
Barrier: 372 ± 9 kJ/mol

Reactant: CCC(=C=S)C(N)OC
Product: CCC1=C([S-])[NH2+]C1OC
Reaction energy: 68 ± 3 kJ/mol
Barrier: 75 ± 3 kJ/mol

Reactant: CCC(=C=S)C(N)OC
Product: C=O.CC/C(C=S)=C\N
Reaction energy: -3 ± 3 kJ/mol
Barrier: 174 ± 3 kJ/mol

Reactant: CC1=NCOC1.N[C@@H]1S[C@H]1P
Product: C[C@@]1(P[C@@H]2S[C@H]2N)COCN1
Reaction energy: -59 ± 3 kJ/mol
Barrier: 162 ± 3 kJ/mol

Reactant: CNC1CP1C.C[SiH2]C#CF
Product: CNC1CP1C/C=C(\F)[SiH2]C
Reaction energy: -181 ± 3 kJ/mol
Barrier: 263 ± 3 kJ/mol